COC1CO1 with 5 partners: lowest computed barriers found (gas phase, no zero-point energy; reactants and products apart; closed-shell steps only)

ozone: COC1(OOO)CO1, barrier 103 ± 8 kJ/mol, ΔE -208 ± 1 kJ/mol
hydroxyborane: C/[O+]=C\OC[BH2-]O, barrier 131 ± 2 kJ/mol, ΔE 32 ± 2 kJ/mol
acetic acid: COC(OC)OC(C)=O, barrier 193 ± 2 kJ/mol, ΔE -103 ± 2 kJ/mol
hydroxylamine: CO.NOC1CO1, barrier 302 ± 2 kJ/mol, ΔE 1 ± 2 kJ/mol
formic acid: OC(O)COC1CO1, barrier 345 ± 1 kJ/mol, ΔE -10 ± 1 kJ/mol